Calculated reaction energies (gas phase, electronic energies; reactants and products apart; machine-learned potential, ±0.7 kcal/mol)

Start: C/C=C/N(C)C.[CH2-][S+](C)C
- C/C=C/N(C)CC.CSC: energy change -54 kcal/mol
- [CH2-][S+](C)CC(C)CN(C)C: energy change -19 kcal/mol  (addition)